Isomers, calculated energies in kcal/mol (electronic energies, gas phase; best shapes found)

| isomer | energy |
|---|---|
| Fc1ccc(/C=N/CCCl)cc1 | 0.0 |
| Fc1ccc([C@H]2N[C@@H]2CCl)cc1 | 13.0 ± 0.8 |
| N=C(/C=C1/C=CC(F)=CC1)CCl | 23.6 ± 0.8 |
| Fc1ccc([C-]2[NH2+]C2CCl)cc1 | 59.9 ± 0.8 |

| isomer | energy |
|---|---|
| C=CC#CCC | 0.0 |
| C#C/C(C)=C/C | 0.1 ± 0.3 |
| CC=C=C=CC | 7.9 ± 0.3 |

| isomer | energy |
|---|---|
| CC/N=C/SC | 0.0 |
| C=CC(N)SC | 5.6 ± 0.4 |
| CC(C)C1NS1 | 12.5 ± 0.4 |
| CS[C@H]1N[C@@H]1C | 13.8 ± 0.4 |

| isomer | energy |
|---|---|
| CC1OCNC1=O | 0.0 |
| C=CC1(O)NCO1 | 37.0 ± 0.5 |
| C[C@H]1O[C@]12NCO2 | 50.4 ± 0.5 |

| isomer | energy |
|---|---|
| O=C1CC2(CC2)O1 | 0.0 |
| O=C=CC1(O)CC1 | 13.0 ± 0.3 |
| OC1=CC2(CC2)O1 | 33.3 ± 0.3 |

| isomer | energy |
|---|---|
| CC(C)(C)C/N=C/Oc1ccccc1 | 0.0 |
| CC(C)(C)[C@H]1N[C@@H]1Oc1ccccc1 | 15.0 ± 1.0 |
| CC(C)(C)/C=C/NC1C=CC=CC1=O | 20.2 ± 1.0 |
| CC(C)(C)[CH-]/[NH+]=C/Oc1ccccc1 | 45.5 ± 1.0 |